Computed barriers and reaction energies (electronic energies, gas phase; reactants and products apart; closed-shell steps only; from a machine-learned potential)

CC[S:1][C@@:2]1(CC)[O:3][C@H:4]1[OH:5]>>CC[C:2](=[O:3])[CH:4]=[O:5].CC[SH:1]
broken S1–C2, O3–C4, O5–H6; formed S1–H6
reaction energy 0.1 ± 0.6 kcal/mol   barrier 26.5 ± 0.6 kcal/mol

CCS[C@:1]1([CH2:2]C)[C@H](O)[O:3]1>>CCS/[C:1](C(O)[OH:3])=[CH:2]/C
broken C1–O3, C2–H4; formed O3–H4
reaction energy -10.0 ± 0.6 kcal/mol   barrier 46.8 ± 0.6 kcal/mol

CC[C@@:3]1([S:2][CH2:1]C)[C@H](O)[O:4]1>>CC[C:3](C(O)[O:4][CH2:1]C)=[S:2]
broken C1–S2, C3–O4; formed C1–O4
reaction energy -3.8 ± 0.6 kcal/mol   barrier 66.8 ± 0.7 kcal/mol

* * *

C[C@@H]1C[NH:1][C@@H:2]([F:3])[C@@H](O)N1>>C[C@@H]1C[N:1]=[CH:2][C@@H](O)N1.[FH:3]
broken N1–H4, C2–F3; formed F3–H4
reaction energy 15.0 ± 0.6 kcal/mol   barrier 40.5 ± 0.6 kcal/mol

C[C@@H]1CN[C@@H](F)[C@@H:1]([OH:2])[NH:3]1>>C[C@H](CN[C@@H](F)[CH:1]=[O:2])[NH2:3]
broken C1–N3, O2–H4; formed N3–H4
reaction energy 12.7 ± 0.6 kcal/mol   barrier 42.3 ± 0.6 kcal/mol

C[C@@H]1CN[C@@H](F)[C@@H:1]([OH:2])[NH:3]1>>C[C@@H]1CN[C@@H](F)[CH:1]=[N:3]1.[OH2:2]
broken C1–O2, N3–H4; formed O2–H4
reaction energy 15.4 ± 0.6 kcal/mol   barrier 62.3 ± 0.6 kcal/mol

C[C@@H]1CN[C@@H:1](F)[C@@H](O)[NH:2]1>>C[C@@H]1CN[C-:1](F)[C@@H](O)[NH2+:2]1
broken C1–H3; formed N2–H3
reaction energy 68.1 ± 0.6 kcal/mol   barrier 74.6 ± 0.6 kcal/mol

O[C@@H]1[C@H](F)NC[C@@H:2]([CH3:1])[NH:3]1>>O[C@H]([C@H](F)NC[CH:2]=[CH2:1])[NH2:3]
broken C1–H4, C2–N3; formed N3–H4
reaction energy 16.1 ± 0.6 kcal/mol   barrier 76.6 ± 0.6 kcal/mol

C[C@@H]1[CH2:1]N[C@@H](F)[C@@H](O)[NH:2]1>>C[C@@H]1[CH-:1]N[C@@H](F)[C@@H](O)[NH2+:2]1
broken C1–H3; formed N2–H3
reaction energy 77.7 ± 0.6 kcal/mol   barrier 85.2 ± 0.6 kcal/mol

* * *

C1CP1C([NH2:3])=[O:4].NCC1[CH:1]=[C:2]1Br>>NC[C@H]1[CH2:1][C@:2]1(Br)[O:4]C(P1CC1)=[NH:3]
broken N3–H5; formed C1–H5, C2–O4
reaction energy -24.0 ± 0.8 kcal/mol   barrier 28.2 ± 0.8 kcal/mol

NC[CH:1]1C=[C:2]1Br.N[C:3](P1CC1)=[O:4]>>NC[C:1]1=C[C@:2]1(Br)[C@:3](N)(P1CC1)[OH:4]
broken C1–H5; formed C2–C3, H5–O4
reaction energy -9.4 ± 0.8 kcal/mol   barrier 41.6 ± 0.8 kcal/mol

NC[CH:1]1C(Br)=[CH:2]1.N[C:3](P1CC1)=[O:4]>>NC[C:1]1=C(Br)[C@H:2]1[C@:3](N)(P1CC1)[OH:4]
broken C1–H5; formed C2–C3, H5–O4
reaction energy -4.4 ± 0.8 kcal/mol   barrier 43.5 ± 0.8 kcal/mol

* * *

B1C[CH:3]=[N:4]C1.N[CH2:1]C(P)=[S:2]>>N/[CH:1]=C(\P)[S:2][CH:3]1CBC[NH:4]1
broken C1–H5; formed S2–C3, H5–N4
reaction energy -22.3 ± 0.7 kcal/mol   barrier 15.8 ± 0.7 kcal/mol

B1C[N:4]=C[CH2:3]1.NC[C:1](P)=[S:2]>>NC[CH:1](P)[S:2][N:4]1C=[CH:3]BC1
broken C3–H5; formed C1–H5, S2–N4
reaction energy -20.8 ± 0.7 kcal/mol   barrier 28.6 ± 0.7 kcal/mol

B1C[CH:2]=[N:3]C1.PC(=S)C[NH2:1]>>PC(=S)C[NH:1][CH:2]1CBC[NH:3]1
broken N1–H4; formed N1–C2, H4–N3
reaction energy -13.2 ± 0.7 kcal/mol   barrier 48.7 ± 0.7 kcal/mol

* * *

C=C(Cl)C(=[O:1])[C:2](=O)[N:3]=[NH:4]>>C=C(Cl)C([OH:1])=[C:2]=O.[N:3]#[N:4]
broken C2–N3, N4–H5; formed O1–H5
reaction energy -39.1 ± 0.6 kcal/mol   barrier 16.8 ± 0.6 kcal/mol

* * *

CC[C:3](C(O)[CH:2]=[CH2:1])=[CH2:4]>>CC[C@@:3]12[C@H](O)[C@@H:2]1[CH2:1][CH2:4]2
formed C1–C4, C2–C3
reaction energy 10.1 ± 0.3 kcal/mol   barrier 56.8 ± 0.3 kcal/mol

C[CH2:4]C(C(O)[CH:2]=[CH2:1])=[CH2:3]>>C/[CH:4]=C1/C(O)[CH2:2][CH2:1][CH2:3]1
broken C4–H5; formed C1–C3, C2–H5
reaction energy -19.8 ± 0.3 kcal/mol   barrier 63.9 ± 2.0 kcal/mol

CC[C:3]([CH:2](O)C=[CH2:1])=[CH2:4]>>CC[C:3]#[CH:4].O/[CH:2]=C\[CH3:1]
broken C2–C3, C4–H5; formed C1–H5
reaction energy 31.6 ± 0.3 kcal/mol   barrier 69.1 ± 0.3 kcal/mol

C=C(CC)[CH:3](O)[CH:2]=[CH2:1]>>C=C(CC)[C:3]1(O)[CH2:1][CH2:2]1
broken C3–H4; formed C1–C3, C2–H4
reaction energy 3.9 ± 0.3 kcal/mol   barrier 71.5 ± 0.3 kcal/mol

C=C(CC)[CH:2]([CH:1]=C)[OH:3]>>C=C(CC)[CH:2]=[C:1]=C.[OH2:3]
broken C1–H4, C2–O3; formed O3–H4
reaction energy 18.2 ± 0.3 kcal/mol   barrier 78.0 ± 0.3 kcal/mol

* * *

C=C1C[C:2](N)=[N:3]1.CC1([PH2:1])CCC1>>C=C1C[CH:2](N)[N:3]1[PH:1]C1(C)CCC1
broken P1–H4; formed P1–N3, H4–C2
reaction energy -23.0 ± 0.9 kcal/mol   barrier 61.7 ± 0.9 kcal/mol

* * *

C[C:2](C)(C#[CH:1])[CH2:3]C=[S:4]>>C[C:2](C)=C=[CH:1][S:4]C=[CH2:3]
broken C2–C3; formed C1–S4
reaction energy -0.4 ± 0.6 kcal/mol   barrier 27.4 ± 0.6 kcal/mol

C#C[C:1](C)([CH3:2])[CH2:3]C=[S:4]>>C#C[C:1](C)=[CH2:2].C(=[CH2:3])[SH:4]
broken C1–C3, C2–H5; formed S4–H5
reaction energy 24.4 ± 0.6 kcal/mol   barrier 47.1 ± 0.6 kcal/mol

CC(C)(C[CH:3]=[S:4])[C:2]#[CH:1]>>CC1(C)C[CH:3]2[CH:1]3[C-:2]1[S+:4]32
formed C1–C3, C1–S4, C2–S4
reaction energy 25.6 ± 0.6 kcal/mol   barrier 49.8 ± 0.6 kcal/mol

C#CC(C)(C)[CH2:1]C=[S:2]>>C#CC(C)(C)/[CH:1]=C/[SH:2]
broken C1–H3; formed S2–H3
reaction energy 2.3 ± 0.6 kcal/mol   barrier 57.4 ± 0.6 kcal/mol